Calculated reactions, lowest barriers found (electronic energies, gas phase; products in contact; from a machine-learned potential, ±0.6 kcal/mol)

Reactions of COC[SH+]CC(F)(F)F

| product | barrier (kcal/mol) | reaction energy (kcal/mol) |
|---|---|---|
| C[OH+]CSCC(F)(F)F | 21.7 | -5.6 |
| C=O.CF.F[C+](F)CS | 67.1 | 47.5 |
| COC[SH+]C=C(F)F.F | 73.3 | 21.2 |